Substituent effects on [R]C=CC=C with hydrogen sulfide (addition), calculated (electronic energies, gas phase; relative to separate molecules; closed-shell steps only; lowest routes found; machine-learned potential, ±0.02 eV)

R = carboxymethyl: C=C/C=C/CC(=O)O.S → O=C(O)C/C=C/CCS

| R | barrier (eV) | reaction energy (eV) |
|---|---|---|
| carboxymethyl | 2.40 | -0.75 |
| methyl | 2.29 | -0.75 |
| dihydroxyboryl | 2.34 | -0.72 |
| silyl | 2.28 | -0.74 |
| isopropenyl | 2.40 | -0.70 |
| chloro | 2.35 | -0.73 |